Computed activation energies (gas phase, electronic energies; ±3 kJ/mol)

C/C(=C(/N=[O:2])C(=O)O)[NH2:1] → CC(/C(=N\[OH:2])C(=O)O)=[NH:1] ([1,5] hydrogen shift): broken N1–H3; formed O2–H3; barrier 26 kJ/mol

C/C(N)=[C:1](/N=[O:2])[C:3](=O)[OH:4] → CC(N)=[C:1]=N[OH:2].O=[C:3]=[O:4] (loss of carbon dioxide): broken C1–C3, O4–H5; formed O2–H5; barrier 117 kJ/mol

N/C(=C(\N=O)C(O)=[O:2])[CH3:1] → NC(C(N=O)=C(O)[OH:2])=[CH2:1] ([1,5] hydrogen shift): broken C1–H3; formed O2–H3; barrier 151 kJ/mol

N/C(=C(\N=O)[C:2](=O)[OH:3])[CH3:1] → NC(C(N=O)=[C:2]=O)=[CH2:1].[OH2:3] (loss of water): broken C1–H4, C2–O3; formed O3–H4; barrier 250 kJ/mol